Calculated relative energies of isomers, kJ/mol (gas phase, electronic energies; best shapes found; ±2 kJ/mol)

isomer,energy
C[C@H]1C=CC(=S)[C@@H]1N,0
N[C@H]1C(=S)C[C@@H]2C[C@@H]21,57
N[C@H]1C(S)=C[C@@H]2C[C@H]12,62
[NH2+]=C1[C@@H]([S-])C[C@@H]2C[C@H]12,105
C=C(S)C(N)C1C=C1,260
[NH3+][C@H]1C(=S)C[C@@H]2C[C-]21,351

isomer,energy
CC1CCSC2(CCC2)S1,0
CS[C@@]12C[C@@H](C[C@H](C)S1)C2,15
C=C(C)S/C(=C\CC)SC,58
C=C(C)SC1(SC)CCC1,80
C=C(C)[S+]1CCC[C-]1SC,216

isomer,energy
Cc1coc(=N)o1,0
CC1=COC=NO1,188
C=C1ON[C@H]2O[C@@H]12,262

isomer,energy
CC1=NC[BH2-][NH2+]1,0
CC1(C=N)[BH2-][NH2+]1,46
CC1=[NH+][BH2-]C1N,48
C[C@]12N[C@H]1[BH2-][NH2+]2,118

isomer,energy
CNN1SC=NP1C,0
C/N=N/P(C)/N=C\S,39
CN/N=P(/C)=N\C=S,44
C=NP(C)/[N+]([S-])=N\C,125
C[NH+]1C=NP(C)N1[S-],145

isomer,energy
C[C@@H](CN)[C@H](C)C=C=O,0
CCC(CN)CC=C=O,10
C[C@H]1[C@H](CN)C[C@H]1C=O,16